Calculated relative energies of isomers, kJ/mol (gas phase, no zero-point energy; best shapes found; machine-learned potential, ±1.5 kJ/mol)

| isomer | energy |
|---|---|
| C=C[C@H]1C(C)=CO[C@@H]1C | 0 |
| C=C[C@H]1[C@H](C)[C@]1(C)C=O | 30 |
| C=CC(C=C)/C(C)=C\O | 59 |
| C=CC1(/C(C)=C\O)CC1 | 73 |